Calculated reactions (gas phase, electronic energies; products apart; closed-shell steps only; from a machine-learned potential)

CN/C(=[CH:1]/C)[CH2:2][CH:3]=[NH:4]>>CNC([CH2:1]C)=[CH2:2].[CH:3]#[N:4]
broken C2–C3, N4–H5; formed C1–H5
Ea = 1.72 ± 0.02 eV   ΔE 0.38 ± 0.02 eV

CN/[C:2](=C/[CH3:1])C[CH:3]=[NH:4]>>CN[C@@:2]1(C=[CH2:1])C[C@@H:3]1[NH2:4]
broken C1–H5; formed C2–C3, N4–H5
Ea = 1.99 ± 0.02 eV   ΔE 0.82 ± 0.02 eV

C/[CH:1]=C(\CC=N)[NH:2]C>>C[CH2:1]/C(CC=N)=[N:2]/C
broken N2–H3; formed C1–H3
Ea = 2.83 ± 0.02 eV   ΔE -0.07 ± 0.02 eV

* * *

Cl/C=C\C(=[O:1])[O:2][CH2:3][OH:4]>>Cl/C=C\C([OH:1])=[O:2].[CH2:3]=[O:4]
broken O2–C3, O4–H5; formed O1–H5
Ea = 1.02 ± 0.02 eV   ΔE 0.70 ± 0.02 eV

O=[C:2](/C=[CH:1]\Cl)[O:3][CH2:4]O>>O=[C:2]=C[CH2:1]Cl.O[CH:4]=[O:3]
broken C2–O3, C4–H5; formed C1–H5
Ea = 2.74 ± 0.02 eV   ΔE 0.48 ± 0.02 eV

O=C(OC[OH:3])/[CH:2]=[CH:1]\Cl>>O=C1OC[O:3][CH:1](Cl)[CH2:2]1
broken O3–H4; formed C1–O3, C2–H4
Ea = 2.94 ± 0.03 eV   ΔE -0.37 ± 0.03 eV

OCOC(/[CH:1]=C\Cl)=[O:2]>>OCOC(=[C:1]=CCl)[OH:2]
broken C1–H3; formed O2–H3
Ea = 3.09 ± 0.02 eV   ΔE 1.82 ± 0.03 eV

* * *

C#CC(F)(C#N)[O:1][O:2][CH3:3]>>C#CC(F)(C#N)[OH:1].[O:2]=[CH2:3]
broken O1–O2, C3–H4; formed O1–H4
Ea = 2.07 ± 0.09 eV   ΔE -2.01 ± 0.03 eV

C#C[C:1](F)([C:2]#N)[O:3][O:4]C>>C#C[C:1](F)=[O:3].C[O:4][C:2]#N
broken C1–C2, O3–O4; formed C2–O4
Ea = 2.13 ± 0.09 eV   ΔE -2.35 ± 0.03 eV

C#[C:1][C:2](F)(C#N)[O:3][O:4]C>>C#[C:1][O:4]C.N#C[C:2](F)=[O:3]
broken C1–C2, O3–O4; formed C1–O4
Ea = 2.17 ± 0.09 eV   ΔE -1.96 ± 0.03 eV

COO[C:2](C#N)(C#[CH:1])[F:3]>>COO[C:2](=C=[CH:1][F:3])C#N
broken C2–F3; formed C1–F3
Ea = 2.65 ± 0.03 eV   ΔE 0.00 ± 0.03 eV

C#CC(F)(C#N)[O:1][O:2][CH3:3]>>C#CC(F)(C#N)[O:1][CH2:3][OH:2]
broken O1–O2, C3–H4; formed O1–C3, O2–H4
Ea = 2.74 ± 0.03 eV   ΔE -2.62 ± 0.03 eV